Calculated reaction path (electronic energies, gas phase; machine-learned potential, ±0.6 kcal/mol)

S[C@@]12CCSC[C@@H]1C2 → S=C1CCCSCC1

Start (Å)
S -0.2 -2.4 1.1
C -0.2 -0.9 0.1
C -1.3 0.1 0.5
C -0.8 1.6 0.6
S -0.0 2.1 -1.0
C 1.4 1.0 -0.8
C 1.1 -0.5 -0.5
C 0.0 -1.2 -1.3
H 0.3 -1.8 2.3
H -1.7 -0.1 1.5
H -2.2 0.1 -0.2
H -0.1 1.7 1.4
H -1.6 2.2 0.7
H 2.0 1.3 0.1
H 2.0 1.1 -1.7
H 1.9 -1.1 -0.2
H 0.2 -2.2 -1.6
H -0.6 -0.6 -2.0

Saddle point (Å), 56.7 kcal/mol above the start
S -0.4 -2.5 1.2
C -0.4 -1.0 0.2
C -1.4 0.1 0.5
C -0.8 1.5 0.6
S 0.1 2.0 -0.8
C 1.5 0.9 -0.6
C 1.1 -0.5 -0.4
C 0.1 -1.2 -1.2
H 0.5 -1.0 0.9
H -1.9 -0.2 1.4
H -2.2 0.1 -0.3
H -0.2 1.6 1.5
H -1.6 2.2 0.8
H 2.1 1.3 0.3
H 2.1 1.0 -1.4
H 1.9 -1.2 -0.1
H 0.2 -2.2 -1.6
H -0.4 -0.5 -1.9

Product (Å), -7.3 kcal/mol from the start
S -1.1 -2.6 1.2
C -0.9 -1.2 0.2
C -1.7 -0.0 0.4
C -0.9 1.3 0.7
S -0.1 2.0 -0.7
C 1.5 1.1 -0.7
C 1.4 -0.4 -0.3
C 0.2 -1.2 -0.8
H 1.4 -0.5 0.8
H -2.4 -0.2 1.3
H -2.3 0.1 -0.5
H -0.2 1.1 1.5
H -1.6 2.1 1.0
H 2.2 1.6 -0.1
H 1.9 1.1 -1.7
H 2.4 -0.9 -0.6
H 0.5 -2.2 -1.0
H -0.1 -0.7 -1.7

Bond lengths, start to saddle to product (Å; atoms in order): S1-H9 1.34, 1.80, 3.33; C2-C7 1.52, 1.75, 2.51; C7-H9 3.17, 1.57, 1.09


O=C1CC(Cl)PO1 → O=C1CCP(Cl)O1

Start (Å)
O -1.6 0.1 2.0
C -0.8 -0.1 1.2
C -0.7 0.4 -0.3
C 0.7 0.3 -0.7
Cl 1.7 1.8 -0.3
P 1.4 -1.2 0.2
O 0.3 -0.9 1.5
H -1.3 -0.2 -0.8
H -1.1 1.4 -0.3
H 0.8 0.2 -1.8
H 0.6 -2.1 -0.5

Saddle point (Å), 53.3 kcal/mol above the start
O -1.6 0.1 2.0
C -0.8 -0.1 1.2
C -0.8 0.3 -0.3
C 0.5 -0.1 -0.9
Cl 1.9 1.7 0.3
P 1.5 -0.9 0.3
O 0.4 -0.8 1.5
H -1.6 -0.2 -0.8
H -1.0 1.4 -0.4
H 0.8 0.0 -1.9
H 0.5 -1.8 -0.7

Product (Å), -28.7 kcal/mol from the start
O -1.7 -0.0 2.0
C -0.8 -0.1 1.2
C -0.8 0.2 -0.3
C 0.4 -0.4 -1.0
Cl 2.2 1.4 0.5
P 1.6 -0.6 0.4
O 0.4 -0.6 1.6
H -1.8 -0.1 -0.7
H -0.7 1.3 -0.4
H 0.8 0.1 -1.8
H 0.1 -1.5 -1.3

Bond lengths, start to saddle to product (Å; atoms in order): C4-Cl5 1.79, 2.48, 2.95; P6-H11 1.42, 1.62, 2.40; C4-H11 2.39, 1.69, 1.09; Cl5-P6 2.97, 2.59, 2.07


CC[C@@H]1ON(C)[C@@H]1NC → C/N=C/NC.CCC=O (retro-[2+2] cycloaddition)

Start (Å)
C -1.5 2.5 -0.4
C -0.9 1.4 -1.3
C 0.5 0.9 -0.8
O 1.1 -0.1 -1.7
N 0.7 -1.1 -0.8
C 1.9 -2.0 -0.6
C 0.5 -0.1 0.3
N -0.7 -0.3 1.1
C -0.6 -1.6 1.8
H -0.8 3.3 -0.3
H -2.4 2.9 -0.9
H -1.8 2.1 0.5
H -1.5 0.5 -1.4
H -0.7 1.8 -2.3
H 1.2 1.8 -0.7
H 2.0 -2.5 -1.5
H 1.7 -2.7 0.2
H 2.7 -1.4 -0.4
H 1.4 -0.1 0.9
H -0.8 0.4 1.7
H -0.7 -2.4 1.1
H -1.5 -1.6 2.5
H 0.3 -1.7 2.4

Saddle point (Å), 40.0 kcal/mol above the start
C -1.5 2.4 -0.5
C -0.7 1.4 -1.4
C 0.6 1.0 -0.7
O 1.6 0.7 -1.7
N 0.4 -1.3 -0.8
C 1.6 -2.2 -0.7
C 0.6 -0.2 0.2
N -0.6 -0.2 1.1
C -0.6 -1.4 1.9
H -1.0 3.3 -0.3
H -2.4 2.7 -1.1
H -1.9 1.9 0.4
H -1.3 0.5 -1.6
H -0.4 1.9 -2.3
H 1.0 1.9 -0.2
H 1.5 -3.0 -1.5
H 1.6 -2.7 0.3
H 2.5 -1.7 -0.8
H 1.5 -0.3 0.8
H -0.6 0.6 1.7
H -0.8 -2.3 1.3
H -1.4 -1.3 2.6
H 0.3 -1.6 2.5

Product (Å), -44.2 kcal/mol from the start
C -1.9 1.6 -1.9
C -0.7 0.7 -1.8
C 0.4 1.4 -0.9
O 1.5 1.6 -1.3
N 0.8 -1.4 0.4
C 1.8 -1.8 -0.6
C 1.3 -0.7 1.4
N 0.5 -0.2 2.3
C -0.9 -0.5 2.4
H -1.7 2.6 -2.3
H -2.7 1.1 -2.5
H -2.3 1.8 -0.9
H -0.9 -0.2 -1.4
H -0.3 0.6 -2.8
H 0.0 1.6 0.1
H 1.5 -1.4 -1.6
H 1.7 -2.9 -0.7
H 2.8 -1.5 -0.4
H 2.3 -0.5 1.5
H 0.9 0.1 3.2
H -1.5 -0.2 1.5
H -1.4 -0.1 3.2
H -1.0 -1.6 2.4

Bond lengths, start to saddle to product (Å; atoms in order): C3-C7 1.53, 1.53, 3.22; O4-N5 1.49, 2.49, 3.50